Lowest calculated barriers found (electronic energies, gas phase; products apart, ions in contact; closed-shell steps only; from a machine-learned potential)

From CC(=O)Nn1cccc1

| product | barrier (kcal/mol) | reaction energy (kcal/mol) | kind |
|---|---|---|---|
| CC(=O)NC1C=CC=N1 | 59 ± 1 | -12 ± 1 | [1,5] shift of a group |
| C[C@@]12NN3[C@@H](C=C[C@@H]31)O2 | 64 ± 1 | 49 ± 1 |  |
| C=C(O)Nn1cccc1 | 68 ± 1 | 21 ± 1 | [1,3] hydrogen shift |
| C=C=O.Nn1cccc1 | 77 ± 1 | 36 ± 1 | loss of ketene |
| C.O=C=Nn1cccc1 | 82 ± 1 | 23 ± 1 | loss of methane |

* * *

From FC(F)n1cccc1

| product | barrier (kcal/mol) | reaction energy (kcal/mol) | kind |
|---|---|---|---|
| FC(F)C1C=CC=N1 | 64 ± 1 | 11 ± 1 | [1,5] shift of a group |
| FC(F)=[N+]1[CH-]C=CC1 | 98 ± 2 | 56 ± 1 | [1,3] hydrogen shift |

* * *

From Brn1cccc1

| product | barrier (kcal/mol) | reaction energy (kcal/mol) | kind |
|---|---|---|---|
| BrC1C=CC=N1 | 29 ± 1 | -10 ± 1 | [1,5] shift of a group |
| C1=CC=[N+]=C1.[Br-] | 35 ± 2 | 34 ± 2 | dissociation |